Calculated start, saddle point and product (gas phase, no zero-point energy; ±0.4 kcal/mol)

CC1=C(C=C=O)CCO1 → C=C1OCC/C1=C/C=O ([1,5] hydrogen shift)

Reactant (Å):
C -1.03 -1.49 -1.10
C -0.09 -0.77 -0.21
C -0.12 0.48 0.28
C -1.10 1.53 -0.01
C -1.45 1.82 -1.25
O -1.74 2.06 -2.34
C 1.03 0.65 1.24
C 1.85 -0.61 0.94
O 0.97 -1.51 0.24
H -1.32 -2.43 -0.64
H -0.55 -1.72 -2.06
H -1.92 -0.89 -1.28
H -1.57 2.11 0.78
H 1.61 1.56 1.06
H 0.68 0.68 2.27
H 2.68 -0.38 0.27
H 2.22 -1.12 1.82

Transition state (Å), 37.3 kcal/mol above it:
C -0.70 -1.16 -1.39
C 0.21 -0.74 -0.41
C 0.18 0.56 0.08
C -0.82 1.43 -0.31
C -1.91 0.98 -1.10
O -2.71 1.43 -1.87
C 1.05 0.60 1.32
C 1.70 -0.79 1.27
O 0.88 -1.60 0.41
H -0.97 -2.21 -1.42
H -0.64 -0.69 -2.36
H -1.82 -0.35 -0.99
H -0.98 2.37 0.20
H 1.79 1.39 1.30
H 0.42 0.74 2.20
H 2.69 -0.73 0.83
H 1.76 -1.28 2.24

Product (Å), at 3.4 kcal/mol:
C -0.33 -1.59 -1.42
C 0.08 -0.99 -0.30
C -0.03 0.41 0.15
C -0.86 1.39 -0.25
C -1.99 1.25 -1.18
O -2.63 2.20 -1.57
C 0.95 0.57 1.28
C 1.67 -0.77 1.31
O 0.80 -1.69 0.64
H -0.10 -2.63 -1.58
H -0.88 -1.05 -2.17
H -2.27 0.23 -1.47
H -0.77 2.38 0.19
H 1.63 1.41 1.12
H 0.41 0.75 2.21
H 2.62 -0.73 0.76
H 1.85 -1.16 2.30

Bond lengths, start to saddle to product (Å; atoms in order): C1–H12 1.09, 1.43, 2.66; C5–H12 2.75, 1.34, 1.10